Loss of hydrogen sulfide: 12 computed examples (gas phase, electronic energies; reactants and products apart; closed-shell steps only; from a machine-learned potential, ±0.6 kcal/mol)

(reaction energy; kcal/mol)
OCS.c1c[nH]cn1 | C=O.S.c1c[nH]cn1 | 16
NC#CCC(N)S | N=CCC#CN.S | 19
OC1(S)CCCO1 | OC1=CCCO1.S | 22
C[C@H](O)[C@@](C)(O)S | CC(=O)C(C)O.S | 8
C[C@H]1C[C@](O)(S)[C@H](N)N1N | C[C@H]1CC(=O)[C@H](N)N1N.S | 8
CN(S)C1CO1 | C=NC1CO1.S | 7
C=CC(CC)C(C)(C)S | C=CC(CC)=C(C)C.S | 17
C[C@@H](F)[C@H](O)C[C@H](C)S | C=CC[C@@H](O)[C@@H](C)F.S | 22
O=C(S)C(F)SCCNO | O=C=C(F)SCCNO.S | 40
C[C@H]1[C@H](CS)CC[C@@H]1N | C=C1CC[C@H](N)[C@H]1C.S | 19
C[C@@H](F)[C@H](O)C[C@H](C)S | C/C=C\[C@@H](O)[C@@H](C)F.S | 23
SCCN1CC=CC1 | C=CN1CC=CC1.S | 16